[1,2] hydrogen shift, calculated (gas phase, electronic energies; closed-shell steps only)

barrier, reaction energy in kcal/mol
CC/C(=C/C(C)N=O)[SiH2]C → CC/C(=C/C(C)=[NH+]\[O-])[SiH2]C: 42.6 ± 0.7, -10.5 ± 0.7
CC1CCC(CN)=CS1 → C[C@H]1CC[C@@H](CN)[C]S1: 66.4 ± 0.6, 45.7 ± 0.6
CC1=NCCC(Cl)=C1F → C[C-]1[NH+]=CCC(Cl)=C1F: 68.0 ± 0.7, 27.4 ± 0.6
NC#C/C(=C/N)CO → [NH-]C=C=C(C=[NH2+])CO: 69.9 ± 0.6, 27.1 ± 0.6
CNC1=C[C@H](C)N=NC[C@H]1C → CNC1=C[C-](C)[NH+]=NCC1C: 60.7 ± 0.8, 3.2 ± 0.8
CCCCN(O)O → CCCC[NH+]([O-])O: 48.8 ± 0.5, 10.5 ± 0.5
C#C[SiH](O)/N=C/S → C#C[Si-](O)/[NH+]=C/S: 73.7 ± 0.5, 36.8 ± 0.5
NC#CPO → N[C]/C=P\O: 44.7 ± 0.3, 12.6 ± 0.3
C/C=C/C/C=N\C → C/C=C/C[C]NC: 80.1 ± 0.5, 30.7 ± 0.5
C/C=C/C(=N\O)C(C)=S → C/C=C/C([NH+]=O)=C(/C)[S-]: 53.5 ± 0.6, 4.6 ± 0.6
CSC1=C(C)NNC1C → CSC1=C(C)[N-][NH2+]C1C: 54.0 ± 0.6, 22.4 ± 0.7
ON(C(F)=S)C1CCS1 → [O-][NH+](C(F)=S)C1CCS1: 62.2 ± 0.6, 35.8 ± 0.6